Isomers, calculated energies in kcal/mol (electronic energies, gas phase; best shapes found; machine-learned potential, ±0.5 kcal/mol)

NCC#C[SiH2]O < NCC1=C[SiH]1O < NC/C=C1/O[SiH2]1
0.0, 6.1, 30.8

NC(=S)CC=O < C=COC(N)=S < C=COC(=N)S < N[C@@]12O[C@@H]1CS2
0.0, 9.3, 21.9, 39.0

CC1=NCC1(C)Cl < C=N/C(C)=C(\C)Cl < C=C(Cl)/C(C)=N\C < C=[NH+][C-](C)C(=C)Cl
0.0, 2.1, 3.6, 23.5

CSC(C)(F)C(C)=O < C[C@@]1(O)CS[C@@]1(C)F < C=C(O)C(C)(F)SC
0.0, 4.0, 9.1